Computed reactions, easiest found (gas phase, no zero-point energy; products apart; closed-shell steps only; from a machine-learned potential, ±3 kJ/mol)

{"reactant": "N#C/N=C1\\CCOP1S", "reactions_kj_mol": [{"product": "N#CNC1=P(=S)OCC1", "barrier": 112, "reaction_energy": 57, "type": "[1,4] hydrogen shift"}, {"product": "N#C/N=C(\\CCO)P=S", "barrier": 163, "reaction_energy": 99}, {"product": "N#C/N=C1\\CCO[PH]1=S", "barrier": 211, "reaction_energy": 0, "type": "[1,2] hydrogen shift"}, {"product": "N=C=NC1=CCOP1S", "barrier": 239, "reaction_energy": 15, "type": "[1,5] hydrogen shift"}]}

{"reactant": "C=C(F)O/C=C\\CCO", "reactions_kj_mol": [{"product": "O=C(F)C/C=C\\CCO", "barrier": 277, "reaction_energy": -133, "type": "[1,3] shift of a group"}, {"product": "C=C(F)OC1CCCO1", "barrier": 299, "reaction_energy": -74}, {"product": "C=C(F)OCC1CCO1", "barrier": 324, "reaction_energy": 33}, {"product": "C#CF.O=CCCCO", "barrier": 325, "reaction_energy": 173}]}

{"reactant": "C=C1CNC1(F)OC", "reactions_kj_mol": [{"product": "C=C1CN=C1OC.F", "barrier": 159, "reaction_energy": 33, "type": "loss of hydrogen fluoride"}, {"product": "C=O.CC1=C(F)NC1", "barrier": 236, "reaction_energy": 94, "type": "loss of formaldehyde"}, {"product": "C=C1CN=C1F.CO", "barrier": 258, "reaction_energy": 82, "type": "loss of methanol"}, {"product": "C=C(CNC)C(=O)F", "barrier": 289, "reaction_energy": -119}, {"product": "CO[C@]1(F)N2C[C@]21C", "barrier": 347, "reaction_energy": 62}]}